Calculated reaction energies (electronic energies, gas phase; reactants and products apart; closed-shell steps only; ±0.8 kcal/mol)

CC[C@@](C)(OC)[C@@H](C)F
* C/C=C(\C)C(C)F.CO, reaction energy 15.8 kcal/mol  (loss of methanol)

* * *

FC1(CS)NO1.OC1NNC1=S
* NN[C@@H](O)C(=S)N1O[C@]1(F)CS, reaction energy -15.6 kcal/mol
* NN[C@@H](O)C(=S)N1O[C@@]1(F)CS, reaction energy -17.9 kcal/mol

* * *

C=C=C/C(=C\O)ON
* C=C/C=C(\C=O)ON, reaction energy -22.3 kcal/mol  ([1,5] hydrogen shift)
* Cc1cc(ON)co1, reaction energy -36.7 kcal/mol

* * *

FC1=CCCO1.S=C1NC1=S
* FC1(SC2=NC2=S)CCCO1, reaction energy -33.0 kcal/mol  (addition)
* FC1(N2C(=S)C2=S)CCCO1, reaction energy -32.3 kcal/mol  (addition)
* F[C@@]1(S[C@@H]2NC2=S)C=CCO1, reaction energy -24.1 kcal/mol  (addition)
* F[C@@]12OCC[C@@H]1SC1=C(N1)S2, reaction energy 0.7 kcal/mol  ([4+2] cycloaddition)
* F[C@@H]1OCC[C@H]1SC1=NC1=S, reaction energy -32.5 kcal/mol  (addition)

* * *

C1=C[C@@H]2S[C@@H]2N1.CNOC(C)S
* CNO[C@H](C)S[C@H]1C[C@@H]2S[C@@H]2N1, reaction energy -20.5 kcal/mol  (addition)

* * *

C=C[C@@H](O)C#CP1SC[C@@H]1C
* C=CCSP=C=CC(O)C=C, reaction energy 6.7 kcal/mol
* C#CP1SCC1C.C=CC=O, reaction energy 13.8 kcal/mol
* C=C[C@H]1O/C1=C/P1SC[C@@H]1C, reaction energy 1.7 kcal/mol

* * *

C=C=C1SN(CC)OCN1C
* C=CC(=S)N(C)CO/N=C\C, reaction energy -37.1 kcal/mol
* C=CC(=S)N(C)CO/N=C/C, reaction energy -37.5 kcal/mol
* C=C=C1N(C)CO/S1=N/CC, reaction energy -9.1 kcal/mol  ([1,2] shift of a group)

* * *

C=C/C(C)=C(/N=N)ONC
* C=CC(C)C(=O)N=N.C=N, reaction energy -21.5 kcal/mol

* * *

CC(CN)C(=O)CNO
* C/C=C(\O)CNO.C=N, reaction energy 31.1 kcal/mol
* C=C(O)C(C)CN.N=O, reaction energy 38.4 kcal/mol
* C/C(CN)=C(/O)CNO, reaction energy 7.4 kcal/mol
* CC(CN)C(=O)C=N.O, reaction energy -24.4 kcal/mol  (loss of water)
* CC(CN)/C([O-])=C/[NH2+]O, reaction energy 23.7 kcal/mol  ([1,2] hydrogen shift)
* CC(CN)/C(O)=C\NO, reaction energy 11.1 kcal/mol  ([1,3] hydrogen shift)
* CC(=O)C(C)CN.N=O, reaction energy 26.9 kcal/mol

* * *

O=C=C(F)F.SCN1CCO1
* O=CC(F)(F)C1CN(CS)O1, reaction energy -54.3 kcal/mol  (addition)
* O=CC(F)(F)C(S)N1CCO1, reaction energy -50.7 kcal/mol  (addition)
* O=CC(F)(F)C1CON1CS, reaction energy -55.5 kcal/mol  (addition)
* O=C1CON(CS)CC1(F)F, reaction energy -75.3 kcal/mol

* * *

N[C@@]1(F)P/C(=N\O)[C@@]1(O)CF
* F.NC#[PH]/C(=N\O)C(=O)CF, reaction energy 36.8 kcal/mol  (loss of hydrogen fluoride)
* N=C(F)P/C(=N\O)C(O)CF, reaction energy -1.4 kcal/mol

* * *

C=NC(C)=C=N.OC/N=C\S
* C=N/C(C)=C(/N)N(C=S)CO, reaction energy -48.2 kcal/mol  (addition)
* C/N=C(/C)C(=N)OC/N=C\S, reaction energy -38.2 kcal/mol  (addition)